Isomers by computed energy, eV (electronic energies, gas phase; best shapes found; from a machine-learned potential, ±0.03 eV)

CO[C@@H]1C(=N)N=CC[C@]1(C)S < CO[C@H](C#N)[C@@](C)(S)CC=N < COC(C(C)=N)C(=S)CC=N < COCC(=N)CC(=S)CC=N < CO[C@@H]1C(=N)C[C@]1(S)CC=N
0.00, 0.44, 0.97, 0.98, 1.19